Calculated barriers for different R in [R]C1=CCC1 with silane (addition) (gas phase, electronic energies; relative to separate molecules; closed-shell steps only; lowest routes found; from a machine-learned potential, ±0.6 kcal/mol)

R = isopropenyl: C=C(C)C1=CCC1.[SiH4] → C=C(C)C1([SiH3])CCC1

| R | barrier (kcal/mol) | reaction energy (kcal/mol) |
|---|---|---|
| cyclobutyl | 50.8 | -30.3 |
| allyl | 51.3 | -30.3 |
| aminomethyl | 51.4 | -31.3 |
| methyl | 51.5 | -29.9 |
| phenyl | 53.6 | -29.1 |
| isopropenyl | 56.4 | -27.5 |